Calculated relative energies of isomers, kcal/mol (gas phase, no zero-point energy; best shapes found; ±0.5 kcal/mol)

C=NCCC(F)CN < CN1CCC(F)CN1 < C[NH+]1CCC(F)[CH-]N1
0.0, 6.5, 69.4

---

CC/C=C/SCC < C=CC(C)SCC < CCS[C@H]1C[C@@H]1C
0.0, 0.4, 6.4

---

C[C@H]1C[C@H](F)C[C@H](N)N1C < CN[C@@H](C)C[C@H](F)CC=N < C=N[C@@H](C)C[C@H](F)C[CH-][NH3+]
0.0, 16.1, 75.5

---

CC(C)C(=O)S < CC(C)(S)C=O < CC(C)OC=S < CC(C)(O)C=S < C=C(C)C(O)S < CC1(C)OC1S
0.0, 9.3, 13.2, 15.5, 20.3, 29.5

---

CCC(C)S[SiH2]C=O < C[C@H]1S[C@H](O)[SiH2][C@H]1C < C[C@@H]1[SiH2][C@@H](O)C[C@H]1S < C[C@@H](S)[C@H](C)[SiH2]C=O < C[C@@H](S)[C@H](C)/[SiH]=C/O
0.0, 1.3, 7.1, 16.1, 39.0

---

C=C(O)C(C)Cl < C=C(Cl)C(C)O < C[C@H]1O[C@@]1(C)Cl < C[C@H]1C[C@@]1(O)Cl
0.0, 4.1, 10.4, 11.9